Calculated reactions and barriers (electronic energies, gas phase; products apart)

C[C@@H]1C[CH:1]=C[C@:2]1(C)[CH2:3][NH2:4] → CC1C[CH2:1]C=[C:2]1C.[CH2:3]=[NH:4] (fragmentation): broken C2–C3, N4–H5; formed C1–H5; activation energy 54.5 ± 0.6 kcal/mol; reaction energy 21.1 ± 0.6 kcal/mol

C[C@@]1(CN)[C@H]([CH3:1])C[CH:2]=[CH:3]1 → C[C@@]1(CN)[C@H]2C[C@H:2]([CH2:1]2)[CH2:3]1 (rearrangement): broken C1–H4; formed C1–C2, C3–H4; activation energy 81.2 ± 2.1 kcal/mol; reaction energy 13.6 ± 0.6 kcal/mol

C[C@@H]1CC=C[C@:1]1(C)[CH2:2][NH2:3] → C[C@@H]1CC=C[C@H:1]1C.[CH2:2]=[NH:3] (fragmentation): broken C1–C2, N3–H4; formed C1–H4; activation energy 101.5 ± 0.7 kcal/mol; reaction energy 23.3 ± 0.6 kcal/mol

---

CC(C)(F)C(N=[CH2:1])=[C:2](C)C → CC(C)(F)C1=N[CH2:1][C:2]1(C)C (ring closure (ring of 4)): formed C1–C2; activation energy 35.3 ± 0.7 kcal/mol; reaction energy -4.1 ± 0.7 kcal/mol

CC(=C(N=[CH2:1])C(C)(C)F)[CH3:2] → CC(/C(=N\[CH3:1])C(C)(C)F)=[CH2:2] ([1,5] hydrogen shift): broken C2–H3; formed C1–H3; activation energy 37.8 ± 0.8 kcal/mol; reaction energy -3.2 ± 0.7 kcal/mol

C=NC(=C(C)C)[C:1](C)([CH3:2])[F:3] → C=NC(=C(C)C)[C:1](C)=[CH2:2].[FH:3] (loss of hydrogen fluoride): broken C1–F3, C2–H4; formed F3–H4; activation energy 54.1 ± 0.7 kcal/mol; reaction energy 14.2 ± 0.7 kcal/mol

CC(C)(F)C(N=[CH2:1])=[C:2](C)[CH3:3] → CC(C)(F)C1=N[CH2:1][CH2:3][CH:2]1C (rearrangement): broken C3–H4; formed C1–C3, C2–H4; activation energy 78.6 ± 0.7 kcal/mol; reaction energy -25.6 ± 0.7 kcal/mol

CC(=C(N=[CH2:1])C(C)(C)F)[CH3:2] → CC1=[CH:2][CH2:1]N=C1C(C)(C)F.[H:3][H:4] (loss of hydrogen): broken C2–H3, C2–H4; formed C1–C2, H3–H4; activation energy 89.0 ± 2.1 kcal/mol; reaction energy 3.4 ± 0.7 kcal/mol